Calculated relative energies of isomers, kcal/mol (gas phase, no zero-point energy; best shapes found; ±0.7 kcal/mol)

isomer,energy
CC(=O)[C@H]1NC[C@@](C)(O)N1,0.0
CC(=O)CNC(N)C(C)=O,2.0
CC(=O)C(N)N/C=C(\C)O,12.9
CC(=O)[C@H](N)N1C[C@]1(C)O,21.2